Computed reactions and their energies (gas phase, electronic energies; reactants and products apart; closed-shell steps only)

{
  "reactant": "C/C=C(/N)OC#N",
  "reactions_kcal_mol": [
    {
      "product": "CC=C=N.N=C=O",
      "reaction_energy": -2.8,
      "error": 0.5,
      "type": "loss of isocyanic acid"
    },
    {
      "product": "CC=C=N.N#CO",
      "reaction_energy": 21.9,
      "error": 0.5
    },
    {
      "product": "C#N.C=CC(N)=O",
      "reaction_energy": -14.9,
      "error": 0.5,
      "type": "loss of hydrogen cyanide"
    }
  ]
}


{
  "reactant": "C/C=C(\\[C@H](N)CF)[C@@]1(O)CS1",
  "reactions_kcal_mol": [
    {
      "product": "C/C=C(/C(=O)CS)C(N)CF",
      "reaction_energy": -8.9,
      "error": 0.8
    },
    {
      "product": "C/C=C(/C(O)=C\\S)C(N)CF",
      "reaction_energy": 1.1,
      "error": 0.8
    },
    {
      "product": "C=C(N)/C(=C\\C)C1(O)CS1.F",
      "reaction_energy": 4.2,
      "error": 0.8,
      "type": "loss of hydrogen fluoride"
    },
    {
      "product": "CC[C@@]1([C@H](N)CF)O[C@@]12CS2",
      "reaction_energy": 15.9,
      "error": 0.8
    }
  ]
}


{
  "reactant": "CC(C)C(C)(N)N(C)O",
  "reactions_kcal_mol": [
    {
      "product": "C=NC(C)(N)C(C)C.O",
      "reaction_energy": -23.1,
      "error": 0.6,
      "type": "loss of water"
    },
    {
      "product": "CC(C)C(C)N.CN=O",
      "reaction_energy": 24.4,
      "error": 0.6
    }
  ]
}


{
  "reactant": "FOC1C=C(F)N=NN1Cl",
  "reactions_kcal_mol": [
    {
      "product": "FO/C=C/C(F)=N\\N=N\\Cl",
      "reaction_energy": 0.9,
      "error": 0.7,
      "type": "ring opening"
    },
    {
      "product": "O=CC(F)/C(F)=N\\N=N\\Cl",
      "reaction_energy": -72.1,
      "error": 0.7
    },
    {
      "product": "FO[C@H]1N=NN=C(F)[C@@H]1Cl",
      "reaction_energy": -15.4,
      "error": 0.7,
      "type": "[1,5] shift of a group"
    },
    {
      "product": "F.O=c1cc(F)nnn1Cl",
      "reaction_energy": -93.8,
      "error": 0.7,
      "type": "loss of hydrogen fluoride"
    }
  ]
}


{
  "reactant": "CC(=O)C(N)O[SiH3]",
  "reactions_kcal_mol": [
    {
      "product": "CC(=O)C=O.N[SiH3]",
      "reaction_energy": 25.4,
      "error": 0.5
    },
    {
      "product": "C[C@H]1O[SiH2]O[C@@H]1N",
      "reaction_energy": -36.8,
      "error": 0.5
    },
    {
      "product": "CC(=O)C=N.O[SiH3]",
      "reaction_energy": 15.1,
      "error": 0.5
    },
    {
      "product": "NC1O[SiH2]CC1=O.[H][H]",
      "reaction_energy": 15.0,
      "error": 0.5,
      "type": "loss of hydrogen"
    },
    {
      "product": "C=C(O)C(N)O[SiH3]",
      "reaction_energy": 11.8,
      "error": 0.5,
      "type": "[1,3] hydrogen shift"
    },
    {
      "product": "C/C(O)=C(\\N)O[SiH3]",
      "reaction_energy": 9.1,
      "error": 0.5,
      "type": "[1,3] hydrogen shift"
    }
  ]
}


{
  "reactant": "C/C=C(\\SC)C1CO1",
  "reactions_kcal_mol": [
    {
      "product": "CSC1=COCC1C",
      "reaction_energy": -23.1,
      "error": 0.6,
      "type": "[1,3] shift of a group"
    },
    {
      "product": "C/C=C(\\SC)C(C)=O",
      "reaction_energy": -29.6,
      "error": 0.6
    },
    {
      "product": "C=C/C(=C\\CO)SC",
      "reaction_energy": -10.6,
      "error": 0.6
    },
    {
      "product": "C/C=C1\\SCC1CO",
      "reaction_energy": -16.7,
      "error": 0.6
    }
  ]
}


{
  "reactant": "C[C@H]1CN[C@@H](N)CN1",
  "reactions_kcal_mol": [
    {
      "product": "CC(CN)NCC=N",
      "reaction_energy": 15.1,
      "error": 0.6
    },
    {
      "product": "CC1CN=CCN1.N",
      "reaction_energy": 13.2,
      "error": 0.6,
      "type": "loss of ammonia"
    },
    {
      "product": "C[C@H]1CN[C@@H]([NH3+])[CH-]N1",
      "reaction_energy": 77.9,
      "error": 0.6,
      "type": "[1,3] hydrogen shift"
    },
    {
      "product": "C/C=C/NC(N)CN",
      "reaction_energy": 12.7,
      "error": 0.6
    }
  ]
}


{
  "reactant": "CCS[C@]1(OC)ONC[C@@H]1C",
  "reactions_kcal_mol": [
    {
      "product": "CCSC1=C(C)CNO1.CO",
      "reaction_energy": 19.3,
      "error": 0.8,
      "type": "loss of methanol"
    },
    {
      "product": "CCS/C(OC)=C(/C)CNO",
      "reaction_energy": 13.5,
      "error": 0.8
    },
    {
      "product": "CCS[C@@]1(C)CNO[C@H]1OC",
      "reaction_energy": 2.5,
      "error": 0.8
    }
  ]
}


{
  "reactant": "CN=C=C(Cl)[SiH2]C",
  "reactions_kcal_mol": [
    {
      "product": "CN=C=C[SiH](C)Cl",
      "reaction_energy": -46.1,
      "error": 0.5
    },
    {
      "product": "C[NH+]1[C-]=C(Cl)[SiH2]C1",
      "reaction_energy": 42.0,
      "error": 0.5
    },
    {
      "product": "C=NC#C[SiH2]C.Cl",
      "reaction_energy": 19.9,
      "error": 0.5,
      "type": "loss of hydrogen chloride"
    },
    {
      "product": "CN=C=C=[SiH]C.Cl",
      "reaction_energy": 31.8,
      "error": 0.5,
      "type": "loss of hydrogen chloride"
    }
  ]
}


{
  "reactant": "Cc1oc(=S)osoc1Br.SC#CC#CBr",
  "reactions_kcal_mol": [
    {
      "product": "CC1=C(Br)OSOC(S)(C(=C=S)C#CBr)O1",
      "reaction_energy": -29.7,
      "error": 1.2,
      "type": "addition"
    },
    {
      "product": "CC1=C(Br)OSOC2(O1)SC(Br)=C=C=C2S",
      "reaction_energy": -11.2,
      "error": 1.1,
      "type": "[4+2] cycloaddition"
    },
    {
      "product": "C/C(OC(=S)SC#CC#CBr)=C(\\Br)OSO",
      "reaction_energy": -22.2,
      "error": 1.1
    }
  ]
}


{
  "reactant": "C=CN(C(=O)NN)C(C)NC",
  "reactions_kcal_mol": [
    {
      "product": "C/C=[N+](\\C([O-])=N\\N)C(C)NC",
      "reaction_energy": 22.0,
      "error": 0.8,
      "type": "[1,5] hydrogen shift"
    },
    {
      "product": "C.C=CN(/C=N\\C)C(=O)NN",
      "reaction_energy": 16.9,
      "error": 0.8,
      "type": "loss of methane"
    }
  ]
}


{
  "reactant": "CC/C=C(/N)CS",
  "reactions_kcal_mol": [
    {
      "product": "CCCC1(N)CS1",
      "reaction_energy": -2.5,
      "error": 0.5
    },
    {
      "product": "C=C(N)/C=C/C.S",
      "reaction_energy": 16.1,
      "error": 0.5,
      "type": "loss of hydrogen sulfide"
    },
    {
      "product": "CCCC(=N)CS",
      "reaction_energy": -2.8,
      "error": 0.5,
      "type": "[1,3] hydrogen shift"
    },
    {
      "product": "CC/[C-]=C(/[NH3+])CS",
      "reaction_energy": 68.2,
      "error": 0.5,
      "type": "[1,3] hydrogen shift"
    }
  ]
}